Calculated reactions, lowest barriers found (gas phase, electronic energies; reactants and products apart; closed-shell steps only; machine-learned potential)

**C=CC1=C(C)S1.CC1=[C-][O+]=PC1**
1. C=CC1=[S+]C1(C)C1=C(C)C[P-]O1; activation energy -1.4 ± 2.2 kcal/mol, ΔE = -74.6 ± 2.2 kcal/mol  (addition)

**Clc1ccc(C2CCO2)cc1**
1. C=Cc1ccc(Cl)cc1.C=O; activation energy 55.4 ± 2.1 kcal/mol, ΔE = 9.3 ± 0.8 kcal/mol  (retro-[2+2] cycloaddition)
2. C=C.O=Cc1ccc(Cl)cc1; activation energy 61.3 ± 0.8 kcal/mol, ΔE = 3.7 ± 0.8 kcal/mol  (retro-[2+2] cycloaddition)

**CC(=N)NC=O.N=CC(=O)O**
1. C=C(NC=O)NC(N)C(=O)O; activation energy 36.1 ± 0.8 kcal/mol, ΔE = -9.6 ± 0.8 kcal/mol  (addition)
2. C/C(=N/C(N)C(=O)O)NC=O; activation energy 46.3 ± 0.8 kcal/mol, ΔE = -12.0 ± 0.8 kcal/mol  (addition)

**COC(O)Cc1ccncc1**
1. CO.O=CCc1ccncc1; activation energy 48.3 ± 0.8 kcal/mol, ΔE = 16.7 ± 0.8 kcal/mol  (loss of methanol)
2. C=C1C=CN=CC1.COC=O; activation energy 59.7 ± 0.8 kcal/mol, ΔE = 32.8 ± 0.8 kcal/mol
3. CO/C=C/c1ccncc1.O; activation energy 66.3 ± 0.8 kcal/mol, ΔE = 16.1 ± 0.8 kcal/mol  (loss of water)
4. CO[C@@H]1C[C@]2(C=CN=CC2)O1; activation energy 81.6 ± 0.8 kcal/mol, ΔE = 39.8 ± 0.8 kcal/mol
5. CO[C@@H]1CC2=CC=NC[C@H]2O1; activation energy 90.5 ± 0.8 kcal/mol, ΔE = 24.6 ± 0.8 kcal/mol

**C#COC(=C=CCC)C=C**
1. C=CC#CC(C=C=O)CC; activation energy 19.5 ± 0.4 kcal/mol, ΔE = -40.2 ± 0.4 kcal/mol  ([3,3] sigmatropic shift)
2. CCC=C=C=CCC=C=O; activation energy 28.1 ± 0.4 kcal/mol, ΔE = -31.3 ± 0.4 kcal/mol  ([3,3] sigmatropic shift)
3. C=[C-]/[O+]=C(\C#CCC)C=C; activation energy 49.1 ± 0.4 kcal/mol, ΔE = 25.9 ± 2.0 kcal/mol  ([1,6] hydrogen shift)

**OC1=CCC(O)C=N1**
1. [O-]C1=CCC(O)C=[NH+]1; activation energy 40.9 ± 0.6 kcal/mol, ΔE = 20.9 ± 0.6 kcal/mol  ([1,3] hydrogen shift)
2. OC1=CN=C(O)CC1; activation energy 42.8 ± 0.6 kcal/mol, ΔE = -12.8 ± 0.6 kcal/mol  ([1,5] hydrogen shift)
3. OC1=NCC(O)C=C1; activation energy 45.0 ± 0.6 kcal/mol, ΔE = -8.3 ± 0.6 kcal/mol  ([1,5] hydrogen shift)
4. O=CC1CCC(O)=N1; activation energy 52.1 ± 0.6 kcal/mol, ΔE = -15.2 ± 0.6 kcal/mol
5. OC1=NC[C@@]2(O)C[C@@H]12; activation energy 53.4 ± 0.6 kcal/mol, ΔE = 2.3 ± 0.6 kcal/mol
6. O=C1CCC(O)C=N1; activation energy 60.8 ± 0.6 kcal/mol, ΔE = -8.4 ± 0.6 kcal/mol  ([1,3] hydrogen shift)
7. OC1=NC=CCC1O; activation energy 62.5 ± 2.1 kcal/mol, ΔE = -8.6 ± 0.6 kcal/mol  ([1,5] shift of a group)
8. C/C=C(O)\N=C/C=O; activation energy 92.3 ± 0.6 kcal/mol, ΔE = 15.5 ± 0.6 kcal/mol
9. C=N/C(O)=C\CC=O; activation energy 92.8 ± 0.6 kcal/mol, ΔE = 13.3 ± 0.6 kcal/mol

**C=CN1COCC(C)(C)C1**
1. [CH]N(C=C)CC(C)(C)CO; activation energy 63.1 ± 0.7 kcal/mol, ΔE = 45.9 ± 0.7 kcal/mol
2. CC1(C)COC2CCN2C1; activation energy 84.3 ± 0.7 kcal/mol, ΔE = 5.5 ± 0.7 kcal/mol
3. C=CN(C=O)CC(C)(C)C; activation energy 92.8 ± 2.1 kcal/mol, ΔE = -16.4 ± 0.7 kcal/mol
4. C[C@@H]1[C@@H]2OCN1CC2(C)C; activation energy 95.3 ± 0.7 kcal/mol, ΔE = -6.9 ± 0.7 kcal/mol
5. CC12CCCN(COC1)C2; activation energy 119.8 ± 0.7 kcal/mol, ΔE = -14.6 ± 0.7 kcal/mol

**NC(=O)C1CCO1**
1. N=C(O)C1CCO1; activation energy 48.0 ± 0.5 kcal/mol, ΔE = 12.4 ± 0.5 kcal/mol  ([1,3] hydrogen shift)
2. C=CC(N)=O.C=O; activation energy 62.2 ± 2.1 kcal/mol, ΔE = 12.5 ± 0.5 kcal/mol  (retro-[2+2] cycloaddition)
3. C=C.NC(=O)C=O; activation energy 63.9 ± 0.5 kcal/mol, ΔE = 10.2 ± 0.5 kcal/mol  (retro-[2+2] cycloaddition)
4. N[C@@H]1O[C@H]1CC=O; activation energy 90.9 ± 0.5 kcal/mol, ΔE = 20.5 ± 0.5 kcal/mol
5. C=CC(O)C(N)=O; activation energy 96.9 ± 0.5 kcal/mol, ΔE = -9.7 ± 0.5 kcal/mol